Easiest reactions found, calculated (gas phase, electronic energies; products in contact; from a machine-learned potential, ±4 kJ/mol)

{
  "reactant": "CC(C(=O)[O-])c1ccc(Cl)cc1",
  "reactions_kj_mol": [
    {
      "product": "C/C(=C(/[O-])O)c1ccc(Cl)cc1",
      "reaction_energy": 43,
      "barrier": 197,
      "type": "[1,3] hydrogen shift"
    },
    {
      "product": "C/C=C(\\[O-])Oc1ccc(Cl)cc1",
      "reaction_energy": 136,
      "barrier": 262,
      "type": "[1,3] shift of a group"
    },
    {
      "product": "CC(C(=O)O)c1c[c-]c(Cl)cc1",
      "reaction_energy": 179,
      "barrier": 339,
      "type": "hydrogen shift"
    },
    {
      "product": "C#C/C=C\\C1=COC(=O)C1C.[Cl-]",
      "reaction_energy": 196,
      "barrier": 391,
      "type": "loss of chloride"
    }
  ]
}